Loss of ketene, calculated reaction energy (gas phase, no zero-point energy; relative to separate molecules; products apart, ions in contact; closed-shell steps only; machine-learned potential)

(reaction energy; kJ/mol)
- C#CO[C@@H](C=C)[Si@@H](O)Br → C=C=C[SiH](O)Br.C=C=O: -62 ± 3
- CC(=O)OC1=C(S)C1 → C=C=O.O=C1CC1S: 65 ± 2
- CC(=O)N[C@@H]1O[C@H]1C → C=C=O.CC(O)C=N: 107 ± 2
- CC(=O)C(C)(C=O)CS → C/C(=C\O)CS.C=C=O: 142 ± 3
- COCC#[O+] → C=C=O.C=[OH+]: 25 ± 1
- C=[N+](C)[O-].CC(=O)OCN=C=N → C=C=O.C=NO.COCN=C=N: 159 ± 4